[R]C1CC(=O)OC1=O: calculated barriers for 32 substituents R (electronic energies, gas phase; closed-shell steps only; lowest routes found)

R = methyl: CC1CC(=O)OC1=O → CC(C=C=O)C(=O)O

barrier, reaction energy (kJ/mol)
R = dihydroxyboryl, 241 ± 3, +113 ± 3
R = methoxymethyl, 254 ± 2, +109 ± 2
R = difluoromethyl, 256 ± 3, +103 ± 3
R = mercapto, 257 ± 2, +97 ± 2
R = formyl, 257 ± 2, +105 ± 2
R = fluoromethyl, 262 ± 3, +108 ± 3
R = cyanomethyl, 265 ± 3, +106 ± 3
R = ethynyl, 270 ± 2, +106 ± 2
R = propynyl, 270 ± 2, +106 ± 2
R = bromo, 270 ± 2, +93 ± 2
R = cyclopropyl, 271 ± 2, +105 ± 2
R = fluoro, 271 ± 2, +90 ± 2
R = trifluoromethyl, 271 ± 3, +100 ± 3
R = acetoxy, 273 ± 2, +96 ± 2
R = 4-chlorophenyl, 275 ± 4, +97 ± 4
R = trifluoromethoxy, 276 ± 4, +94 ± 4
R = 4-aminophenyl, 276 ± 4, +100 ± 4
R = dimethylphosphino, 276 ± 3, +110 ± 3
R = trimethylsilyl, 278 ± 3, +106 ± 3
R = silyl, 278 ± 2, +105 ± 2
R = chloro, 278 ± 2, +91 ± 2
R = oxiranyl, 279 ± 2, +107 ± 2
R = tert-butyl, 279 ± 2, +105 ± 2
R = isopropyl, 280 ± 2, +106 ± 2
R = vinyl, 280 ± 2, +100 ± 2
R = methyl, 281 ± 1, +107 ± 1
R = ethyl, 282 ± 2, +103 ± 2
R = methoxycarbonyl, 283 ± 2, +105 ± 2
R = 2-oxopropyl, 284 ± 2, +107 ± 2
R = H, 284 ± 1, +101 ± 1
R = methylthio, 288 ± 3, +102 ± 3
R = carboxymethyl, 289 ± 2, +106 ± 2